Computed reactions, easiest found (electronic energies, gas phase; products apart; from a machine-learned potential, ±0.5 kcal/mol)

reaction, reaction energy, barrier (kcal/mol)
C=CC#CSC=C >> C1=CCCC2SC=12  +14.6  45.4
C=CC#CSC=C >> C#C.C=CC=C=S  +23.8  52.9
C=CC#CSC=C >> C=CC(=C=S)C=C  -15.5  69.4
N[C@@]12C[C@@H]1[C@H]2Cl >> NC1(Cl)C=CC1  -19.1  14.0
N[C@@]12C[C@@H]1[C@H]2Cl >> C=C(N)/C=C/Cl  -29.4  38.4
N[C@@]12C[C@@H]1[C@H]2Cl >> C=C/C(N)=C\Cl  -27.6  45.4
N[C@@]12C[C@@H]1[C@H]2Cl >> C[C@@H]1C(=N)[C@@H]1Cl  -6.7  89.4
C=C(N/C(O)=C\F)OC >> COC(C)=N.O=C=CF  +13.8  38.8
C=C(N/C(O)=C\F)OC >> C=C(N)OC.O=C=CF  +26.2  46.6
C=C(N/C(O)=C\F)OC >> CO/C(C)=N\C(O)=C/F  -7.9  57.1
C=C(N/C(O)=C\F)OC >> C=C(N=C=CF)OC.O  +28.2  68.0